Calculated reactions (gas phase, no zero-point energy; closed-shell steps only; machine-learned potential, ±0.02 eV)

C/C=[C:1](/[OH:2])[O:3][PH:4]C → CC=[C:1]=[O:2].C[PH2:4]=[O:3] (fragmentation): broken C1–O3, O2–H5; formed P4–H5; activation energy 1.22 eV

C/[CH:1]=C(/O)[O:2][PH:3][CH3:4] → C[CH2:1]C(O)=[O:2].[PH:3]=[CH2:4] (fragmentation): broken O2–P3, C4–H5; formed C1–H5; activation energy 1.68 eV

C/[CH:1]=C(/O)[O:2][PH:3]C → C[CH:1](C(O)=[O:2])[PH:3]C ([1,3] shift of a group): broken O2–P3; formed C1–P3; activation energy 1.73 eV

C/C=[C:1](/[OH:2])[O:3][PH:4]C → CC=[C:1]=[O:3].C[PH:4][OH:2] (fragmentation): broken C1–O2, O3–P4; formed O2–P4; activation energy 1.85 eV

C=C1C[NH:1]N1[NH:2][OH:3] → C=C1C[N:1]=[N+]1[NH-:2].[OH2:3] (loss of water): broken N1–H4, N2–O3; formed O3–H4; activation energy 0.91 eV

C1N[N:2]([NH:3][OH:4])C1=[CH2:1] → C1N[N:2]=C1[CH3:1].[NH:3]=[O:4] (fragmentation): broken N2–N3, O4–H5; formed C1–H5; activation energy 1.63 eV

CO[CH:1](PC)[CH2:2][OH:3] → CO[C:1](PC)=[CH2:2].[OH2:3] (loss of water): broken C1–H4, C2–O3; formed O3–H4; activation energy 3.05 eV

CO[CH:1]([CH2:2][OH:3])[PH:4]C → CO[CH:1]=[CH2:2].C[PH:4][OH:3] (fragmentation): broken C1–P4, C2–O3; formed O3–P4; activation energy 3.44 eV

CO[CH:1](PC)[CH2:2][OH:3] → CO[C:1](PC)([CH3:2])[OH:3] (rearrangement): broken C1–H4, C2–O3; formed C1–O3, C2–H4; activation energy 4.17 eV